Calculated reactions, lowest barriers found (electronic energies, gas phase; products apart; closed-shell steps only)

**N#CC[C@@]12C[C@@H]1C2**
→ C=CC(=C)CC#N: Ea = 254 ± 9 kJ/mol, ΔE -115 ± 2 kJ/mol

**CC(C)[C@]1(Cl)N=CC[C@@H]1C**
→ CC(C)C1=NC=CC1C.Cl: Ea = 140 ± 3 kJ/mol, ΔE 54 ± 3 kJ/mol
→ CC1=C(C(C)C)N=CC1.Cl: Ea = 165 ± 3 kJ/mol, ΔE 45 ± 3 kJ/mol
→ C=CC.CC1CCN=C1Cl: Ea = 274 ± 3 kJ/mol, ΔE 95 ± 3 kJ/mol
→ CC1C=CN=C1Cl.CCC: Ea = 311 ± 3 kJ/mol, ΔE 85 ± 3 kJ/mol
→ [C-]#[N+]C(Cl)(C(C)C)C(C)C: Ea = 347 ± 3 kJ/mol, ΔE 86 ± 3 kJ/mol
→ C=CNC(Cl)(C=C)C(C)C: Ea = 424 ± 3 kJ/mol, ΔE 90 ± 3 kJ/mol